Lowest calculated barriers found (electronic energies, gas phase; products apart; closed-shell steps only; machine-learned potential)

Reactions of CC/C(=N/C)C(C)S
- C=N/C(=C/C)CC.S: activation energy 55 ± 1 kcal/mol; energy change 20 ± 1 kcal/mol  (loss of hydrogen sulfide)
- CC/C=N/C.CC=S: activation energy 67 ± 2 kcal/mol; energy change 22 ± 1 kcal/mol

* * *

Reactions of CC(O)/C=C(\S)Cl
- C/C=C\C(=S)Cl.O: activation energy 28 ± 1 kcal/mol; energy change 7 ± 1 kcal/mol  (loss of water)
- CC(O)C=C=S.Cl: activation energy 54 ± 1 kcal/mol; energy change 16 ± 1 kcal/mol  (loss of hydrogen chloride)

* * *

Reactions of CP(C(=O)O)C1(O)CS1
- CP(C(=O)O)C(=O)CS: activation energy 32 ± 1 kcal/mol; energy change -6 ± 1 kcal/mol
- CP(C(=O)O)C(O)C=S: activation energy 40 ± 1 kcal/mol; energy change 6 ± 1 kcal/mol
- C=[S+]/C(O)=P(/C)=C(/[O-])O: activation energy 57 ± 2 kcal/mol; energy change 36 ± 1 kcal/mol  (ring opening)
- CP(C(=O)O)C(=S)CO: activation energy 65 ± 1 kcal/mol; energy change 2 ± 1 kcal/mol
- CSC(=O)P(C)C(=O)O: activation energy 81 ± 1 kcal/mol; energy change -12 ± 1 kcal/mol

* * *

Reactions of NC1(Br)CC=C=CS1
- Br.N=C1CC=C=CS1: activation energy 15 ± 1 kcal/mol; energy change 10 ± 1 kcal/mol  (loss of hydrogen bromide)
- Br.NC1=CC=C=CS1: activation energy 16 ± 1 kcal/mol; energy change 9 ± 1 kcal/mol  (loss of hydrogen bromide)
- N=C(Br)CC=C=CS: activation energy 30 ± 1 kcal/mol; energy change -12 ± 1 kcal/mol
- NC1(Br)CC=C1C=S: activation energy 37 ± 2 kcal/mol; energy change -19 ± 1 kcal/mol  ([1,3] shift of a group)
- C#CC=C.NC(=S)Br: activation energy 38 ± 1 kcal/mol; energy change 5 ± 1 kcal/mol  (retro-[4+2] cycloaddition)